[R]c1ccco1 with hydroxyborane (addition): computed barriers for 7 substituents R (gas phase, no zero-point energy; relative to separate molecules; lowest routes found; ±0.03 eV)

R = bromo: BO.Brc1ccco1 → OBC1CC=C(Br)O1

barrier, eV
BO.Clc1ccco1 → OBC1CC=C(Cl)O1: 1.16
BO.N#Cc1ccco1 → N#CC1=CCC(BO)O1: 1.30
BO.OCc1ccco1 → OBC1CC=C(CO)O1: 1.06
BO.Brc1ccco1 → OBC1CC=C(Br)O1: 1.17
BO.CC(C)c1ccco1 → CC(C)C1=CCC(BO)O1: 1.09
BO.C[Si](C)(C)c1ccco1 → C[Si](C)(C)C1=CCC(BO)O1: 1.29
BO.c1ccoc1 → OBC1CC=CO1: 1.18